Lowest calculated barriers found (gas phase, no zero-point energy; reactants and products apart; machine-learned potential)

CC(Br)=C=O.Cl
* CC(Br)C(=O)Cl, energy change -31.9 ± 0.4 kcal/mol   activation energy 17.6 ± 0.4 kcal/mol
* C/C(Br)=C(/O)Cl, energy change -16.3 ± 0.4 kcal/mol   activation energy 36.5 ± 0.4 kcal/mol
* CC(Cl)Br.[C-]#[O+], energy change -21.4 ± 0.4 kcal/mol   activation energy 39.9 ± 0.5 kcal/mol
* CC=C=O.ClBr, energy change +13.3 ± 0.6 kcal/mol   activation energy 60.9 ± 2.0 kcal/mol